Calculated reactions (gas phase, electronic energies; relative to separate molecules; ±0.04 eV)

product, barrier (eV)

**C=N/N=C(\N)Cl.NC(S)CCO**
N/C(Cl)=N\NCSC(N)CCO	1.76  (addition)
N[C@@H](Cl)/N=N/CS[C@@H](N)CCO	2.63  (addition)